Easiest reactions found, calculated (electronic energies, gas phase; reactants and products apart; closed-shell steps only)

{"reactant": "CC/N=C(/C)OCCOC", "reactions_ev": [{"product": "C/C=N\\C(C)=O.CCOC", "barrier": 2.99, "reaction_energy": 0.02, "error": 0.03}]}

---

{"reactant": "CC[C@@H]1CPC[SiH2][C@@H]1C", "reactions_ev": [{"product": "C=PC[C@@H](CC)[C@@H](C)[SiH3]", "barrier": 3.0, "reaction_energy": 1.37, "error": 0.03}, {"product": "CCC(CC)CPC=[SiH2]", "barrier": 3.85, "reaction_energy": 1.87, "error": 0.03}, {"product": "CC[C@@H]1CP[Si@@H](C)[C@@H]1C", "barrier": 4.32, "reaction_energy": -0.42, "error": 0.09}]}

---

{"reactant": "Br.O=C1C=C(F)C(=O)O1", "reactions_ev": [{"product": "O=C1OC(O)(Br)C=C1F", "barrier": 1.02, "reaction_energy": 0.02, "error": 0.03, "type": "addition"}, {"product": "O=C1C=C(F)C(O)(Br)O1", "barrier": 1.07, "reaction_energy": -0.04, "error": 0.03, "type": "addition"}, {"product": "O=C(Br)/C=C(/F)C(=O)O", "barrier": 1.41, "reaction_energy": -0.03, "error": 0.03}, {"product": "O=C(O)/C=C(/F)C(=O)Br", "barrier": 1.44, "reaction_energy": -0.03, "error": 0.03}, {"product": "O=C1CC(F)(Br)C(=O)O1", "barrier": 1.88, "reaction_energy": -0.65, "error": 0.03, "type": "addition"}]}

---

{"reactant": "BO.O=C1C=C(CCO)C(=O)O1", "reactions_ev": [{"product": "O=C1CC(BO)(CCO)C(=O)O1", "barrier": 0.82, "reaction_energy": -1.32, "error": 0.04, "type": "addition"}, {"product": "O=C/C(=C\\C(=O)OBO)CCO", "barrier": 1.27, "reaction_energy": -1.41, "error": 0.04}, {"product": "BOC(=O)/C=C(/CCO)C(=O)O", "barrier": 2.03, "reaction_energy": 0.04, "error": 0.04}, {"product": "O=C1CC(CCO)=C(OBO)O1", "barrier": 2.57, "reaction_energy": -1.65, "error": 0.04, "type": "addition"}]}